Computed barriers for different R in [R]C=CO with methanol (addition) (gas phase, electronic energies; relative to separate molecules; lowest routes found; ±0.014 eV)

R = ethynyl: C#C/C=C\O.CO → C#CCC(O)OC

| R | barrier relative to R = H (eV) | reaction energy (eV) |
|---|---|---|
| formyl | -0.63 | -0.91 |
| ethynyl | -0.04 | -0.75 |
| H | 0.00 | -1.04 |
| 2-furyl | 0.06 | -0.73 |
| allyl | 0.07 | -0.98 |
| fluoro | 0.19 | -1.00 |
| aminomethyl | 0.32 | -0.80 |
(R = H: 2.01 eV)